Calculated reaction energies (gas phase, electronic energies; products apart; from a machine-learned potential, ±0.6 kcal/mol)

Reactant: C=C1/C(=C(\O)Cl)C1CC
Product: CCC1C(C)=C1C(=O)Cl
Reaction energy: -16.6 kcal/mol

Reactant: C=C1/C(=C(\O)Cl)C1CC
Product: C=C1C(=C=O)C1CC.Cl
Reaction energy: 7.3 kcal/mol

Reactant: C=C1/C(=C(\O)Cl)C1CC
Product: C=CC(CC)C(Cl)=C=O
Reaction energy: -23.3 kcal/mol